Loss of formaldehyde, calculated reaction energy and barrier (gas phase, no zero-point energy; products apart; closed-shell steps only; from a machine-learned potential, ±2 kJ/mol)

(reaction energy, barrier; kJ/mol)
- O=CN(CO)Cc1cccs1 → C=O.O=CNCc1cccs1: 80, 238
- O=c1ccn(CO)cc1 → C=O.O=c1cc[nH]cc1: 73, 256
- COCN(C)C=O → C/N=C/OC.C=O: 130, 359
- CCCN(C=O)CP(C)C → C=O.CCC/N=C/P(C)C: 167, 364
- CCCN(C=O)C[SiH3] → C=O.CCC/N=C\[SiH3]: 184, 379
- CN(C=O)CCC#N → C=NCCC#N.C=O: 181, 390
- C=C(C)CN(C)C=O → C=NCC(=C)C.C=O: 184, 391
- CC(=O)CCN(C=O)CC#N → C=O.CC(=O)C/C=N\CC#N: 183, 392
- CN(C=O)CBr → C=NCBr.C=O: 175, 395
- NCN(C=O)CCO → C=O.CN(C=O)CN: 94, 414